Partners for C=Cc1ccc(C(F)(F)F)cc1: lowest computed barriers found (gas phase, no zero-point energy; relative to separate molecules)

- ozone → FC(F)(F)c1ccc(C2COOO2)cc1 (barrier 10 ± 4 kJ/mol, reaction energy -223 ± 4 kJ/mol)
- hydrogen bromide → CC(Br)c1ccc(C(F)(F)F)cc1 (barrier 126 ± 4 kJ/mol, reaction energy -84 ± 4 kJ/mol)
- hydrogen cyanide → FC(F)(F)C1=CC2N=CCC=C2C=C1 (barrier 140 ± 4 kJ/mol, reaction energy +12 ± 4 kJ/mol)
- formic acid → CC(OC=O)c1ccc(C(F)(F)F)cc1 (barrier 146 ± 4 kJ/mol, reaction energy -64 ± 4 kJ/mol)
- hydrogen sulfide → C/C=C1/C=CC(C(F)(F)F)=CC1S (barrier 165 ± 9 kJ/mol, reaction energy +38 ± 4 kJ/mol)
- hydrogen fluoride → CC(F)c1ccc(C(F)(F)F)cc1 (barrier 198 ± 4 kJ/mol, reaction energy -56 ± 4 kJ/mol)